Addition: 10 computed examples (gas phase, no zero-point energy; relative to separate molecules; closed-shell steps only)

barrier in kJ/mol
C#CB(O)O.CC(=O)O | C#CB(O)OC(C)(O)O | 167 ± 3
BC.C#CS(C)=O | C=C(BC)S(C)=O | -2 ± 2
C#CC=C.O=CO | C=C/C=C/OC=O | 153 ± 1
C#CCN.c1cc[nH]c1 | C#CCNC1C=CCN1 | 285 ± 3
C#CB(O)O.Oc1ccccc1 | O=C1C=CC=CC1/C=C/B(O)O | 144 ± 4
C#Cc1ccccc1.C=CO | C#CC1=CC(CC=O)CC=C1 | 194 ± 2
C#CC.NO | C=C(C)ON | 203 ± 1
C#Cc1ccccc1.Nc1ccccc1 | [C-](=C\[NH2+]c1ccccc1)/c1ccccc1 | 183 ± 4
C#CCCl.NO | NO/C=C/CCl | 201 ± 2
C=CC(=O)PF.N#CC1CC1 | C=C/C(OC(=N)C1CC1)=P\F | 120 ± 3